Loss of acetylene, calculated barrier and reaction energy (gas phase, no zero-point energy; products apart; closed-shell steps only)

(barrier, reaction energy; kJ/mol)
- C=CC(C)(Br)C(=S)CO → C#C.C/C(Br)=C(\S)CO: 264 ± 3, 170 ± 3
- C=CC1(O)C=CC=C1C → C#C.CC1=CCC=C1O: 287 ± 2, 138 ± 2
- C=C=C(P)C=C → C#C.CC#CP: 301 ± 2, 155 ± 2
- C=CC1(C)C=COC1 → C#C.CC1=CCOC1: 323 ± 2, 168 ± 1
- C=CC(Cl)(N[SiH3])C(=O)CC → C#C.CC/C(O)=C(/Cl)N[SiH3]: 335 ± 3, 221 ± 3